Reactions found by calculation (gas phase, no zero-point energy; reactants and products apart; closed-shell steps only; machine-learned potential)

NC(N)=[C:1]=C1OC[NH:4][CH2:3][O:2]1>>NC(N)=[CH:1]C(OC[N:4]=[CH2:3])=[O:2]
broken O2-C3, N4-H5; formed C1-H5
activation energy 38 ± 1 kcal/mol, reaction energy -45 ± 1 kcal/mol

NC(N)=[C:1]=C1OCN[CH2:3][O:2]1>>NC(N)=[C:1]1C(=[O:2])OCN[CH2:3]1
broken O2-C3; formed C1-C3
activation energy 43 ± 1 kcal/mol, reaction energy -58 ± 1 kcal/mol

NC(N)=C=[C:1]1[O:2][CH2:3][NH:4][CH2:5][O:6]1>>NC(N)=C=[C:1]=[O:6].[NH:4]=[CH2:5].[O:2]=[CH2:3]
broken C1-O2, C3-N4, C5-O6
activation energy 44 ± 1 kcal/mol, reaction energy +22 ± 1 kcal/mol

C(=C1OCNCO1)=C([NH2:1])[NH2:2]>>C(=C1OCNCO1)=C([NH3+:1])[NH-:2]
broken N2-H3; formed N1-H3
activation energy 60 ± 1 kcal/mol, reaction energy +42 ± 1 kcal/mol

---

C=C=C[C:1](C=O)([NH2:2])[Cl:3]>>C=C=C[C:1](C=O)=[NH:2].[ClH:3]
broken C1-Cl3, N2-H4; formed Cl3-H4
activation energy 24 ± 1 kcal/mol, reaction energy +11 ± 1 kcal/mol

N[C:2](C=O)(C=C=[CH2:1])[Cl:3]>>N/[C:2](C=O)=C/C#[CH:1].[ClH:3]
broken C1-H4, C2-Cl3; formed Cl3-H4
activation energy 27 ± 1 kcal/mol, reaction energy +9 ± 1 kcal/mol

C=C=[CH:1][C:2](N)(C=O)[Cl:3]>>C=C=[C:1]=[C:2](N)C=O.[ClH:3]
broken C1-H4, C2-Cl3; formed Cl3-H4
activation energy 32 ± 1 kcal/mol, reaction energy +16 ± 1 kcal/mol

O=C[C:3](Cl)([CH:2]=C=[CH2:1])[NH2:4]>>C([CH3:1])#[CH:2].O=C[C:3](Cl)=[NH:4]
broken C2-C3, N4-H5; formed C1-H5
activation energy 50 ± 1 kcal/mol, reaction energy +19 ± 1 kcal/mol

---

C=C/C(=C/[CH2:1][CH3:2])[CH2:3]CC>>C=CC(C=[CH2:1])=[CH:3]CC.[CH4:2]
broken C1-C2, C3-H4; formed C2-H4
activation energy 79 ± 2 kcal/mol, reaction energy +21 ± 1 kcal/mol

C=C/C(=C/[CH2:1]C)[CH2:2][CH2:3]C>>C=CC(/C=[CH:1]\C)=[CH2:2].C[CH3:3]
broken C1-H4, C2-C3; formed C3-H4
activation energy 80 ± 2 kcal/mol, reaction energy +23 ± 1 kcal/mol

---

CN(/C=[C:2](\F)C(=O)CF)[SH:1]>>C/[N+](=C/[CH:2](F)C(=O)CF)[S-:1]
broken S1-H3; formed C2-H3
activation energy 36 ± 1 kcal/mol, reaction energy +2 ± 1 kcal/mol

CN(S)/C=C(\F)C(=[O:1])[CH2:2]F>>CN(S)/C=C(F)/C([OH:1])=[CH:2]\F
broken C2-H3; formed O1-H3
activation energy 65 ± 1 kcal/mol, reaction energy +17 ± 1 kcal/mol

CN([SH:1])/[CH:2]=C(\F)C(=O)CF>>C[N+](=[S:1])[CH2:2]/C(F)=C(/[O-])CF
broken S1-H3; formed C2-H3
activation energy 66 ± 2 kcal/mol, reaction energy +30 ± 2 kcal/mol

---

CN(S)CC[OH:1].FC(Cl)[C:3](F)=[NH:2]>>CN(S)CC[O:1][C@:3](F)([C@@H](F)Cl)[NH2:2]
broken O1-H4; formed O1-C3, H4-N2
activation energy 45 ± 1 kcal/mol, reaction energy -18 ± 1 kcal/mol

CN(S)C[CH2:1][OH:2].FC(Cl)[C:4](F)=[NH:3]>>CN(S)C[CH2:1][NH:3][C@@:4](F)([C@@H](F)Cl)[OH:2]
broken C1-O2; formed C1-N3, O2-C4
activation energy 72 ± 1 kcal/mol, reaction energy -22 ± 1 kcal/mol

---

C/C(=[CH:1]/C)[O:2][CH:3]1OCO[CH2:4]1>>C1O[CH:3]=[CH:4]O1.CC([CH2:1]C)=[O:2]
broken O2-C3, C4-H5; formed C1-H5
activation energy 51 ± 1 kcal/mol, reaction energy +11 ± 1 kcal/mol

C/C(=[CH:1]/C)[O:2][CH:3]1COCO1>>CC([C@H:1](C)[C@@H:3]1COCO1)=[O:2]
broken O2-C3; formed C1-C3
activation energy 65 ± 1 kcal/mol, reaction energy -15 ± 1 kcal/mol

C/C(=[CH:1]/C)[O:2][CH:3]1CO[CH2:4][O:5]1>>CC([CH:1](C)[CH2:4]OC[CH:3]=[O:5])=[O:2]
broken O2-C3, C4-O5; formed C1-C4
activation energy 68 ± 1 kcal/mol, reaction energy -10 ± 1 kcal/mol

C/C=C(/C)O[CH:1]1[CH2:2][O:3][CH2:4][O:5]1>>C/C=C(/C)O[CH2:1][CH:2]=[O:3].[CH2:4]=[O:5]
broken C1-O5, C2-H6, O3-C4; formed C1-H6
activation energy 74 ± 1 kcal/mol, reaction energy +24 ± 1 kcal/mol

C/C=[C:1](/[CH3:2])[O:3]C1COCO1>>C1OCC([OH:3])O1.CC=[C:1]=[CH2:2]
broken C1-O3, C2-H4; formed O3-H4
activation energy 83 ± 1 kcal/mol, reaction energy +31 ± 1 kcal/mol